Calculated reaction energies (gas phase, no zero-point energy; reactants and products apart; closed-shell steps only)

# O=C=C1C(=O)[C@H]2N[C@@H]12

| product | reaction energy (kJ/mol) | kind |
|---|---|---|
| O=C=C1C=[NH+]C=C1[O-] | -108 ± 2 | ring opening |
| O=C=C=CNC=C=O | -4 ± 2 |  |
| O=C=CC(=O)C1C=N1 | -19 ± 2 |  |
| O=C=C(C=O)C1C=N1 | 2 ± 2 |  |

---

# C[C@H]1C[C@@](C)(CS)[C@@H]2C[C@H]12

| product | reaction energy (kJ/mol) | kind |
|---|---|---|
| C=C1C[C@](C)(CS)C[C@@H]1C | -28 ± 3 |  |

---

# ONC(CCCl)C(F)(F)N=S

| product | reaction energy (kJ/mol) | kind |
|---|---|---|
| FC1(F)NSONC1CCCl | -100 ± 9 |  |
| FC(F)=NS.ON/C=C/CCl | 32 ± 9 |  |
| N=C(CCCl)C(F)(F)N=S.O | -102 ± 9 | loss of water |

---

# CC1=CC(F)S1.CNC1(C)CC1

| product | reaction energy (kJ/mol) | kind |
|---|---|---|
| CN(C1(C)CC1)[C@]1(C)C[C@@H](F)S1 | -91 ± 4 | addition |

---

# CC(C(=O)ON)C(C)(C)O

| product | reaction energy (kJ/mol) | kind |
|---|---|---|
| C/C=C(\O)ON.CC(C)=O | 170 ± 3 | loss of acetone |
| C[C@H](C(C)(C)O)[C@@]1(O)NO1 | 89 ± 3 |  |
| C/C(=C(\O)ON)C(C)(C)O | 126 ± 3 | [1,3] hydrogen shift |
| CC(C)=O.CCC(=O)ON | 50 ± 3 | loss of acetone |
| C.CC(=O)C(C)C(=O)ON | 48 ± 3 | loss of methane |

---

# C1OP1

| product | reaction energy (kJ/mol) | kind |
|---|---|---|
| C=[PH+][O-] | -49 ± 1 | ring opening |
| O=CP | -16 ± 1 |  |
| C1=PO1.[H][H] | 232 ± 1 | loss of hydrogen |

---

# C=C1OCCC(C)(N)O1

| product | reaction energy (kJ/mol) | kind |
|---|---|---|
| CC(=N)CCOC(C)=O | -76 ± 3 |  |
| C=C(N)CCOC(=C)O | 59 ± 3 |  |
| C=CC(C)(N)OC(C)=O | -64 ± 3 |  |
| C=C1CCOC(=C)O1.N | 99 ± 3 | loss of ammonia |
| C=CC(C)(N)OC(=C)O | 45 ± 3 |  |
| C#COCCC(C)(N)O | 167 ± 3 |  |

---

# C=C(CO)CNC

| product | reaction energy (kJ/mol) | kind |
|---|---|---|
| CNCC1(C)CO1 | 36 ± 2 |  |
| C=C1CCNC1.O | -12 ± 2 | loss of water |
| C=C(C=O)CNC.[H][H] | 98 ± 2 | loss of hydrogen |
| C=CCO.C=NC | 98 ± 2 |  |

---

# CC(F)C=O.CC1=NOC1=O

| product | reaction energy (kJ/mol) | kind |
|---|---|---|
| C=C1C(=O)ON1[C@H](O)[C@@H](C)F | -54 ± 3 | addition |
| C/C(F)=C\OC1(C)NOC1=O | -28 ± 3 | addition |

---

# CO/C=C(/N)SC

| product | reaction energy (kJ/mol) | kind |
|---|---|---|
| COCC(=N)SC | -41 ± 2 | [1,3] hydrogen shift |
| CO/[C-]=C(/[NH3+])SC | 231 ± 2 | [1,3] hydrogen shift |
| CO[C@H]1S[C@]1(C)N | -42 ± 2 |  |

---

# C=CCCN(C#CC)SC

| product | reaction energy (kJ/mol) | kind |
|---|---|---|
| C=CCCN=C=CC.C=S | 21 ± 3 |  |

---

# CO[C@H]1O[SiH2][C@H]2[C@H](C)[C@@H]12

| product | reaction energy (kJ/mol) | kind |
|---|---|---|
| C=C[C@H]1C[C@@H](OC)O[SiH2]1 | -4 ± 3 |  |